Hydrogen transfer between molecules, calculated reaction energy and barrier (electronic energies, gas phase; relative to the pair in contact; products in contact; ±3 kJ/mol)

reaction energy, barrier in kJ/mol
CC(=O)c1ccccn1.[OH-] → CC(=O)C1=CC=C=C[N-]1.O: -1, 11
CC#Cc1ccccn1.C[O-] → CC#CC1=CC=C=C[N-]1.CO: +20, 23
[OH-].c1ccc(C2CCC2)nc1 → C1=CC=C[N-]C=1C1CCC1.O: +28, 31
[OH-].c1ccc(Cc2ccccn2)cc1 → C1=C[N-]/C(=C/c2ccccc2)C=C1.O: -59, 39
Clc1ccc(-c2ccccn2)cc1.[OH-] → Clc1ccc(-c2c[c-]ccn2)cc1.O: +31, 43
C[O-].Fc1ccccn1 → CO.Fc1ccc[c-]n1: +48, 51
OCc1ccccn1.[F-] → F.O/C=C1/C=CC=C[N-]1: +43, 51
NCc1ccccn1.[OH-] → NCC1=CC=C=C[N-]1.O: +46, 56
Clc1ccc(-c2ccccn2)cc1.[OH-] → ClC1=C=C/C(=C2/C=CC=C[N-]2)C=C1.O: +41, 63
C[Si](C)(C)c1ccccn1.[OH-] → C[Si](C)(C)c1ccc[c-]n1.O: +59, 71